Isomers, calculated energies in kcal/mol (electronic energies, gas phase; best shapes found; from a machine-learned potential, ±0.4 kcal/mol)

| isomer | energy |
|---|---|
| CC1=CNC(C[SiH3])CO1 | 0.0 |
| C/C=C\NC(C=O)C[SiH3] | 6.5 |
| CC(C=N)O/C=C\C[SiH3] | 14.0 |
| C/C(=C\N)O/C=C\C[SiH3] | 16.2 |

| isomer | energy |
|---|---|
| C/C=C/C(=O)C#N | 0.0 |
| CC1C=C(C#N)O1 | 25.0 |
| CC1=CC(=C=N)O1 | 54.4 |

| isomer | energy |
|---|---|
| CC1(O)CS1 | 0.0 |
| CC(=S)CO | 0.2 |
| C[C@@H]1S[C@@H]1O | 2.1 |
| C/C(S)=C\O | 2.7 |
| C=C(S)CO | 6.4 |
| C=C(C)SO | 12.1 |
| CC1(S)CO1 | 16.1 |

| isomer | energy |
|---|---|
| CN1C(=O)C=C/C1=C\C=N | 0.0 |
| CN1C(=O)CC=C1C1C=N1 | 35.1 |
| C[N+]1=C(C2C=N2)CC=C1[O-] | 62.4 |

| isomer | energy |
|---|---|
| ClC1=CCNC1 | 0.0 |
| C=C/C(Cl)=N/C | 1.5 |
| C=CC(=N)CCl | 1.9 |
| C=CC1(Cl)CN1 | 20.3 |
| C=C[C-](Cl)[NH+]=C | 33.6 |
| Cl[C@@H]1C[C@]12CN2 | 37.0 |

| isomer | energy |
|---|---|
| C=C(C)C(=C)BC | 0.0 |
| C=C1BCC1(C)C | 10.9 |
| C=CC1(C)CBC1 | 13.2 |